Easiest reactions found, calculated (gas phase, electronic energies; products apart; closed-shell steps only; from a machine-learned potential, ±0.9 kJ/mol)

**C[SiH2][SiH3]**

| product | barrier (kJ/mol) | reaction energy (kJ/mol) |
|---|---|---|
| C[SiH]=[SiH2].[H][H] | 325 | 218 |
| C=[SiH][SiH3].[H][H] | 393 | 227 |
| C1[SiH2][SiH2]1.[H][H] | 428 | 190 |